Isomers, calculated energies in kcal/mol (gas phase, no zero-point energy; best shapes found; machine-learned potential)

isomer,energy
CC(=C=O)OC(=O)N=O,0
O=C=NOC1(O)CC1=O,9 ± 2
O=NC(=O)OC1=C(O)C1,40 ± 2

isomer,energy
CSC(Br)CNC=O,0
CO[C@H]1NC[C@@H](Br)S1,17 ± 1
CO/C=N/CC(S)Br,23 ± 1
COC1[NH2+]C[C-](Br)S1,84 ± 1

isomer,energy
C[C@H]1CSC[C@@H]2C[C@@H]21,0
C[C@@H]1CSC[C@@H]2C[C@@H]21,0
C=C(C)[C@H]1C[C@H]1CS,16 ± 1

isomer,energy
CC/C=C(\C#N)CC,0
C=C/C(=C\N=C)CC,25 ± 1
C/C=C1\CC\C1=N/C,29 ± 1
CCC1=CC/C1=N\C,30 ± 1
C=CC(=C=NC)CC,32 ± 1
C=N[C]/C(=C\C)CC,53 ± 1

isomer,energy
C=C=C(C=S)CBr,0
C=C=C=CSCBr,14 ± 1
CC#C[CH-]/[S+]=C\Br,35 ± 1

isomer,energy
CC[C@]1(C)PO[C@H](C)S1,0
CCC(C)(P)SC(C)=O,12 ± 1
C=C(O)SC(C)(P)CC,32 ± 1

isomer,energy
CC(=S)/N=C/C=C=S,0
CC(=S)N1C=CC1=S,7 ± 1
C=C(S)N1C=CC1=S,26 ± 1
C[C@]12SSC3=C[C@H]1N32,39 ± 1

isomer,energy
CC#CN(C)C(C)=S,0
C=C(S)N(C)C#CC,19 ± 1
C=C([S-])[N+](C)=C=CC,32 ± 1

isomer,energy
CCC(C=O)CCN,0
CC(C=O)CCCN,0
C[C@H]1[C@H](O)[C@@H]1CCN,18 ± 1

isomer,energy
C=CN(C)C(C)[SiH2]F,0
CC[SiH2]N(C)/C=C\F,27 ± 1
C[C@H]1[SiH2][C@H](CF)N1C,48 ± 1
CCN(C)/C([SiH3])=C\F,51 ± 1
CC([SiH3])N(C)/C=C\F,56 ± 1
CC([SiH3])N(C)[C]CF,79 ± 1
C[C-]([SiH3])[NH+](C)/C=C\F,110 ± 1